Isomers by computed energy, kcal/mol (gas phase, no zero-point energy; best shapes found; from a machine-learned potential)

isomer,energy
CCC(C)O[SiH2]S(C)=O,0.0
CC(C)CO[SiH2]S(C)=O,2.0 ± 0.6
[CH2-][S+](O)[SiH2]OCC(C)C,24.2 ± 0.6

isomer,energy
CC/C=N/C(C)(C=O)CCl,0.0
CC(C=O)(CCl)N1CCC1,16.7 ± 0.7
CC(C[O-])(CCl)[N+]1=CCC1,61.3 ± 0.7
CC(C=O)([CH-]Cl)[NH+]1CCC1,66.1 ± 0.7

isomer,energy
CS(=O)CO[SiH3],0.0
[CH2-][S+](O)CO[SiH3],29.3 ± 0.4
C[S+](O)[CH-]O[SiH3],32.6 ± 0.5

isomer,energy
C/C=C/COC(C)=O,0.0
C=CC(CO)C(C)=O,12.1 ± 0.3
C=C[C@H]1CO[C@]1(C)O,25.9 ± 0.3

isomer,energy
CC(C)=[N+]=C(C)C(C)Cl,0.0
CC(Cl)C#[N+]C(C)(C)C,11.3 ± 0.7
CC(Cl)[N+]#CC(C)(C)C,12.3 ± 0.7
CC1=[N+](C(C)(C)C)C1Cl,33.5 ± 0.7

isomer,energy
CN1C=CCCO1,0.0
C=[N+]([O-])/C=C/CC,9.2 ± 0.5
CN1OC[C@H]2C[C@H]21,11.1 ± 0.5
CO/N=C\C1CC1,11.1 ± 0.5
C/[N+]([O-])=C/C1CC1,12.6 ± 0.5
[CH2-]/[N+](O)=C/C1CC1,50.1 ± 0.5